Ring closure (ring of 4), calculated (gas phase, no zero-point energy; closed-shell steps only; from a machine-learned potential)

reaction energy in kJ/mol
- CCC(=C=O)C(Br)=C=C=S → CCC1=C(Br)C(=C=S)C1=O: -11 ± 3
- O[SiH2]/N=C/C=C=S → O[SiH2]N1C=CC1=S: 36 ± 2
- C=NC=C=CO → O/C=C1\C=NC1: -42 ± 2
- C=C(C#CF)/N=N/CC → CCN1CC(C#CF)=N1: 32 ± 3
- C/C(C=S)=C/N1CC1 → CC1=CSC1N1CC1: 28 ± 3
- C=CC(C)=C=C(O)CN → CC1=CC/C1=C(/O)CN: -30 ± 3
- C=C(C)C(=C)/N=C/C → C/C=N/C1=C(C)CC1: 22 ± 2
- O=C1N=C=C(F)C1=C=S → FC1=C=NC2=C1C(=S)O2: 169 ± 9
- C=C/C(N)=N\SCCl → NC1=CCN1SCCl: 94 ± 2
- C=C(C(=O)F)C1CC1 → FC1=C(C2CC2)CO1: 174 ± 2